Calculated reactions, lowest barriers found (electronic energies, gas phase; products apart; closed-shell steps only; machine-learned potential)

CP(C)C(=N)CCF

| product | reaction energy (kJ/mol) | barrier (kJ/mol) |
|---|---|---|
| CPC.N#CCCF | 43 ± 2 | 245 ± 2 |
| C=CC(=N)P(C)C.F | 53 ± 2 | 259 ± 2 |
| CP(C)/C(N)=C\CF | 14 ± 2 | 269 ± 2 |
| CC(F)C(=N)P(C)C | -9 ± 2 | 352 ± 2 |
| C=C(NCF)P(C)C | 12 ± 2 | 391 ± 2 |

* * *

CC(=N)c1cccs1

| product | reaction energy (kJ/mol) | barrier (kJ/mol) |
|---|---|---|
| C=C(N)c1cccs1 | 20 ± 2 | 278 ± 2 |
| CC1=NC12CC=CS2 | 178 ± 2 | 355 ± 9 |
| CC1=NC12C=CCS2 | 175 ± 2 | 377 ± 2 |
| C.N#Cc1cccs1 | 35 ± 2 | 391 ± 9 |
| CC#N.c1ccsc1 | 40 ± 2 | 410 ± 2 |
| C=C=CC(=S)C(C)=N | 205 ± 2 | 459 ± 2 |